Addition: 6 computed examples (gas phase, electronic energies; relative to separate molecules; closed-shell steps only; from a machine-learned potential)

(reaction energy, barrier; eV)
C=CCCF.O=NCC1=CPS1 → FC/C=C/CONCC1=CPS1: -0.80 ± 0.04, 1.10 ± 0.04
Br.C=C(C)CO → CC(CO)CBr: -0.86 ± 0.02, 1.61 ± 0.02
C=COC.OCC(F)(F)F → COC(C)OCC(F)(F)F: -0.83 ± 0.03, 1.78 ± 0.03
Cl.OCc1ccccc1 → OCC1=CC=CCC1Cl: 0.58 ± 0.03, 1.89 ± 0.03
C=C/C=C/OC.NC(=O)CO → CO/C=C/C(C)OC(=N)CO: 0.05 ± 0.03, 1.99 ± 0.03
C=C(F)NN.NC/C=C/CF → C=C(F)NNC(CN)CCF: -0.83 ± 0.03, 2.27 ± 0.04